Isomers, calculated energies in kJ/mol (gas phase, electronic energies; best shapes found; from a machine-learned potential, ±2 kJ/mol)

isomer,energy
CC#CN(C)CCl,0
C/C=[C-]/[N+](C)=C\Cl,131
C=[N+](/[C-]=C/C)CCl,142

isomer,energy
CB1COCCN1S,0
CBCOC/C=N/S,218
CBCO/C=C/NS,241